Calculated relative energies of isomers, eV (gas phase, no zero-point energy; best shapes found; machine-learned potential, ±0.03 eV)

O=C=NC1CCB(O)C1  0.00
O=C1NC2CCB(C2)O1  0.58
OB1CC[C@H]2N=C(O)[C@@H]12  0.98
C=CB(O)C/C=N\C=O  1.35
CCC(C=BO)N=C=O  1.96

---

C=C=C=CC1=CC=NCO1  0.00
C=C=C=C/C=C/C=N\C=O  0.01
C=C=C=C/C=C\C=N/C=O  0.11
C=C=C=CC1C=CN=CO1  0.13
C=C=C=C1[C@@H]2C=NCO[C@H]12  1.29

---

CC[C@@H]1C=C[C@H](F)N1  0.00
CC[C@H]1NC=C[C@H]1F  0.07
CCC/C(F)=C\C=N  0.38
CC/C=C(\F)CC=N  0.52
C/C=C/C(F)CC=N  0.54
C/C=C\C(F)CC=N  0.61

---

CO[C@H]1NC=C(C)[C@H]1F  0.00
COC/C(F)=C(/C)C=N  0.45
CO/C=C(F)/C(C)=C\N  0.49
COCC1(F)NC=C1C  1.11

---

CSC(C)C(N)N  0.00
CSCCC(N)N  0.09
CN[C@H](N)[C@@H](C)S  0.24
CS[C-](C)C(N)[NH3+]  2.45

---

CC(C)(C)C1(N)CC=CC1=S  0.00
C/C=C\C(=S)C(=N)C(C)(C)C  0.70
CC(C)(C)C(=N)C/C=C\C=S  0.71
CC(C)(C)[C@]12CC=C[C@@]1(S)N2  0.84
C=C/C=C1/SC1(N)C(C)(C)C  0.88